Loss of formaldehyde, calculated (gas phase, electronic energies; closed-shell steps only; machine-learned potential)

barrier in eV
CC1(CO)C=CN=N1 → C=O.CC1=CCN=N1: 1.84 ± 0.02
CCN1OC=NC1(C)CO → C=O.CCN1OCN=C1C: 2.75 ± 0.03
NO/C(=C/P)CO → C=O.NO/C=C/P: 4.06 ± 0.02
OCS/C=C/SS → C=O.S=CCSS: 1.70 ± 0.02
O=C=C(SCCO)SPC[SiH3] → C=O.CSC(=C=O)SPC[SiH3]: 4.05 ± 0.03
NC1=C(OCF)C1 → C=O.NC1=C(F)C1: 3.52 ± 0.02
CO/C(C)=N/C(C)(O)OC → C=O.COC(C)/N=C(/C)O: 2.22 ± 0.03
CNC(C)(C)C(=C=S)CO → C=O.CNC(C)(C)C=C=S: 2.84 ± 0.03
CCC(C)C(=C=O)CO → C=O.CCC(C)C=C=O: 2.67 ± 0.02
B/C=C/C(C)(C)OC → BCC=C(C)C.C=O: 2.09 ± 0.02
COC/[NH+]=C\C[Si](C)(C)C → C=O.C=[NH+]CC[Si](C)(C)C: 1.90 ± 0.03
COc1ccc(/C=C\O)cc1 → C=O.O/C=C\c1ccccc1: 4.72 ± 0.02
CC1(CO)C=CN=N1 → C=O.Cc1cc[nH]n1: 1.36 ± 0.02
O=C(CO)C1=CCN1CF → C=O.O=C=C1CCN1CF: 2.33 ± 0.03